Calculated reactions, lowest barriers found (gas phase, electronic energies; relative to separate molecules; machine-learned potential, ±0.7 kcal/mol)

reaction, barrier, reaction energy (kcal/mol)
C=CN(C)C.NCC(=O)O -> CC(OC(=O)CN)N(C)C | 10 | -16
C=CN(C)C.NCC(=O)O -> CN(C)CCOC(=O)CN | 49 | -9
C=CN(C)C.NCC(=O)O -> CN(C)CCO/C(O)=C\N | 54 | 17
C=CN(C)C.NCC(=O)O -> CN(C)CCNCC(=O)O | 63 | -11